Easiest reactions found, calculated (gas phase, no zero-point energy; reactants and products apart; closed-shell steps only; machine-learned potential)

From ClC1O[SiH2]1.F/C(Cl)=[O+]/[SiH2-]
→ F[SiH2]C(Cl)O/C(Cl)=[O+]\[SiH2-]: activation energy 74 ± 3 kJ/mol, energy change -248 ± 3 kJ/mol

---

From C=C=CCS.O=CC(=O)CCl
→ O=C(CCl)C(O)CC#CCS: activation energy 109 ± 3 kJ/mol, energy change -95 ± 3 kJ/mol
→ C#C[C@H](CS)[C@H](O)C(=O)CCl: activation energy 109 ± 4 kJ/mol, energy change -94 ± 3 kJ/mol
→ C=C(/C=C/S)OCC(=O)CCl: activation energy 146 ± 3 kJ/mol, energy change -123 ± 3 kJ/mol
→ C/C(=C\CS)O/C(C=O)=C\Cl: activation energy 153 ± 3 kJ/mol, energy change -107 ± 3 kJ/mol
→ C#C[C@H](CS)O[C@@H](C=O)CCl: activation energy 160 ± 4 kJ/mol, energy change -20 ± 3 kJ/mol

---

From CC#CC1CNC(=N)/C1=N\C
→ C=NC1=C(N)NCC1C#CC: activation energy 149 ± 3 kJ/mol, energy change 10 ± 3 kJ/mol
→ C=C=C1[C@H]2CNC(=N)[C@@]12NC: activation energy 219 ± 3 kJ/mol, energy change 87 ± 3 kJ/mol
→ C=N[C@]12C(=N)NC[C@H]1/C2=C\C: activation energy 223 ± 3 kJ/mol, energy change 18 ± 3 kJ/mol
→ C/C=C1\C2CN1C(=N)/C2=N\C: activation energy 369 ± 4 kJ/mol, energy change 77 ± 3 kJ/mol

---

From C=C=C(CC)/C(C)=C(/C)[SiH3]
→ C=C1C(CC)=C(C)C1(C)[SiH3]: activation energy 113 ± 3 kJ/mol, energy change -45 ± 3 kJ/mol
→ C=C1[SiH2]C(C)C(C)=C1CC: activation energy 161 ± 3 kJ/mol, energy change -157 ± 3 kJ/mol
→ C=C/C(CC)=C(/C)C(C)=[SiH2]: activation energy 215 ± 9 kJ/mol, energy change 28 ± 3 kJ/mol
→ C=C([SiH3])C1(C)C(C)=C1CC: activation energy 248 ± 3 kJ/mol, energy change 50 ± 3 kJ/mol
→ C=C.C=C=C=C(C)C(C)[SiH3]: activation energy 275 ± 3 kJ/mol, energy change 144 ± 3 kJ/mol
→ C#C/C(CC)=C(\C)C(C)[SiH3]: activation energy 322 ± 3 kJ/mol, energy change 1 ± 3 kJ/mol

---

From O=CC(=S)CNO
→ N=CC(=S)C=O.O: activation energy 209 ± 2 kJ/mol, energy change -100 ± 2 kJ/mol
→ O/C=C1/CNOS1: activation energy 235 ± 2 kJ/mol, energy change 38 ± 2 kJ/mol
→ O=C/C(S)=C\NO: activation energy 257 ± 2 kJ/mol, energy change -32 ± 2 kJ/mol

---

From CC1=[C-][NH+]=C(C#N)C1
→ CC1[C]NC(C#N)=C1: activation energy 56 ± 2 kJ/mol, energy change -77 ± 2 kJ/mol
→ CC1=CC(C#N)N[C]1: activation energy 84 ± 2 kJ/mol, energy change -76 ± 2 kJ/mol
→ C=C(C#N)NC#CC: activation energy 107 ± 2 kJ/mol, energy change -66 ± 2 kJ/mol
→ CC1=CN=C(C#N)C1: activation energy 170 ± 2 kJ/mol, energy change -232 ± 2 kJ/mol

---

From CB1B(N)C(C)CC=C1F
→ CB(F)C1=CCC(C)B1N: activation energy 217 ± 3 kJ/mol, energy change -254 ± 3 kJ/mol
→ CB/C(F)=C\CC(C)B=N: activation energy 293 ± 3 kJ/mol, energy change 98 ± 3 kJ/mol
→ C=CB(N)B(C)C(F)C=C: activation energy 300 ± 3 kJ/mol, energy change 105 ± 3 kJ/mol
→ CCC/C=C(/F)B(C)B=N: activation energy 326 ± 3 kJ/mol, energy change 92 ± 3 kJ/mol

---

From C=CCCC1(C=C)CO1
→ C=CCC[C-](C=C)[O+]=C: activation energy 204 ± 9 kJ/mol, energy change 162 ± 8 kJ/mol
→ C1=CCC2(CCC1)CO2: activation energy 210 ± 2 kJ/mol, energy change -80 ± 2 kJ/mol
→ C[C@H]1CC=CC[C@]12CO2: activation energy 223 ± 2 kJ/mol, energy change -103 ± 2 kJ/mol
→ C=CC/C=C(\C=C)CO: activation energy 252 ± 2 kJ/mol, energy change -46 ± 2 kJ/mol
→ C=CC/C=C(/C=C)CO: activation energy 262 ± 2 kJ/mol, energy change -46 ± 2 kJ/mol